Computed activation energies (gas phase, no zero-point energy; closed-shell steps only; machine-learned potential)

Reactions of O=C(O)c1cccc([O-])c1
→ O=C(O)c1cc[c-]c(O)c1: activation energy 232 ± 2 kJ/mol  ([1,3] hydrogen shift)
→ O=C(O)c1[c-]c(O)ccc1: activation energy 234 ± 2 kJ/mol  ([1,3] hydrogen shift)
→ O=C([O-])c1cccc(O)c1: activation energy 263 ± 2 kJ/mol  (hydrogen shift)
→ [O-]/C(O)=C1\C=C=CC(O)=C1: activation energy 608 ± 2 kJ/mol  ([1,4] hydrogen shift)
Reactions of [O-]c1cccc(-c2cccs2)c1
→ Oc1[c-]c(-c2cccs2)ccc1: activation energy 227 ± 4 kJ/mol  ([1,3] hydrogen shift)
→ Oc1[c-]ccc(-c2cccs2)c1: activation energy 236 ± 4 kJ/mol  ([1,3] hydrogen shift)
→ Oc1cccc(-c2[c-]ccs2)c1: activation energy 367 ± 4 kJ/mol  (hydrogen shift)
→ Oc1c[c-]cc(-c2cccs2)c1: activation energy 605 ± 4 kJ/mol  ([1,4] hydrogen shift)
→ Oc1cc[c-]c(-c2cccs2)c1: activation energy 617 ± 9 kJ/mol  ([1,5] hydrogen shift)